Computed activation energies (gas phase, no zero-point energy; from a machine-learned potential)

From N=NC1(N)CO1
- NC1=NNOC1: Ea = 136 ± 2 kJ/mol
- N=NC(=N)CO: Ea = 137 ± 2 kJ/mol
- N=NC(N)C=O: Ea = 167 ± 9 kJ/mol
- NC1=NNCO1: Ea = 179 ± 9 kJ/mol
From N=CC1(COC(O)=S)NO1
- N=CC1(COC(=O)S)NO1: Ea = 135 ± 3 kJ/mol
- O=C1OCC2(CNS1)NO2: Ea = 294 ± 3 kJ/mol
- N=C/C(=C/OC(O)=S)NO: Ea = 301 ± 3 kJ/mol
From NC(Cl)C(=O)C=S
- Cl.N=CC(=O)C=S: Ea = 166 ± 2 kJ/mol
- N=CCl.O=C=CS: Ea = 172 ± 2 kJ/mol
- O=C1[C@@H](S)N[C@@H]1Cl: Ea = 178 ± 2 kJ/mol
- N[C@@H](Cl)[C@H]1SC1=O: Ea = 203 ± 2 kJ/mol
- NC(Cl)C(O)=C=S: Ea = 295 ± 9 kJ/mol
- N/C(Cl)=C(/O)C=S: Ea = 318 ± 2 kJ/mol
From [SiH3]OC1NOCNS1
- [SiH3]O/C=N/OC[NH2+][S-]: Ea = 166 ± 2 kJ/mol
- C1=NOCNS1.O[SiH3]: Ea = 176 ± 2 kJ/mol
- N=CO[SiH3].[O-]C[NH+]=S: Ea = 189 ± 3 kJ/mol
- C=NSC(NO)O[SiH3]: Ea = 282 ± 2 kJ/mol
- O=C1NOCNS1.[SiH4]: Ea = 295 ± 2 kJ/mol
- C=[NH+][S-].ON[C]O[SiH3]: Ea = 341 ± 2 kJ/mol